Computed activation energies (gas phase, electronic energies; relative to separate molecules; ±0.9 kcal/mol)

CC#Cc1ccccn1.O=[O+][O-]
* CC#CC1=NC=C[C@@H]2OOO[C@H]12, barrier 13.2 kcal/mol

C=P.C[Si](C)(C)c1ccccn1
* C[Si](C)(C)C1=N[C@@H]2C=C[C@H]1PC2, barrier 13.5 kcal/mol
* C[Si](C)(C)[C@@]12C=C[C@@H](C=N1)CP2, barrier 14.6 kcal/mol
* C=PC1([Si](C)(C)C)CC=CC=N1, barrier 42.2 kcal/mol
* CPC[Si](C)(C)c1ccccn1, barrier 67.0 kcal/mol